Lowest calculated barriers found (gas phase, no zero-point energy; reactants and products apart)

CNB(C)CO.CS/C=C\NN
1. CNB(C)COC(CSC)NN; activation energy 1.69 ± 0.04 eV, ΔE -0.63 ± 0.04 eV

---

C=COC.CC(=O)CC1=CCC1
1. CO[C@H](C)[C@H]1CC=C1CC(C)=O; activation energy 1.77 ± 0.02 eV, ΔE -1.15 ± 0.02 eV
2. CO/C=C\[C@H]1CC[C@@H]1CC(C)=O; activation energy 4.04 ± 0.03 eV, ΔE -1.16 ± 0.02 eV

---

C/C(=N\NCO)C(C)C
1. C/C(=[NH+]\[NH-])C(C)C.C=O; activation energy 1.81 ± 0.03 eV, ΔE 1.88 ± 0.03 eV
2. C/C(=N\N)C(C)C.C=O; activation energy 2.05 ± 0.03 eV, ΔE 0.90 ± 0.03 eV
3. C=O.CC(C)C(C)N=N; activation energy 2.23 ± 0.03 eV, ΔE 1.27 ± 0.03 eV
4. C=N/N=C(\C)C(C)C.O; activation energy 2.52 ± 0.03 eV, ΔE 0.49 ± 0.03 eV
5. CC(C)=C(C)NNCO; activation energy 3.53 ± 0.03 eV, ΔE 0.67 ± 0.03 eV

---

C1[SiH2]S1.OC#CC=S
1. OC=C=CS[SiH]1CS1; activation energy 0.63 ± 0.02 eV, ΔE -2.26 ± 0.02 eV
2. C1[SiH2]S1.O=C=CC=S; activation energy 0.70 ± 0.02 eV, ΔE -1.55 ± 0.03 eV

---

OC1CCCSS1
1. O=CCCCSS; activation energy 2.30 ± 0.02 eV, ΔE 0.47 ± 0.02 eV
2. OC1CCCS1=S; activation energy 2.69 ± 0.09 eV, ΔE 0.50 ± 0.02 eV
3. O/C=C/CCSS; activation energy 2.75 ± 0.02 eV, ΔE 0.84 ± 0.02 eV
4. OSC1CCCS1; activation energy 2.80 ± 0.02 eV, ΔE 0.63 ± 0.02 eV
5. SSC1CCCO1; activation energy 3.21 ± 0.09 eV, ΔE 0.47 ± 0.02 eV
6. OC(S)CCC=S; activation energy 3.31 ± 0.02 eV, ΔE 1.04 ± 0.02 eV
7. C[C@H]1C[C@@H](O)SS1; activation energy 3.87 ± 0.02 eV, ΔE 0.14 ± 0.02 eV
8. CCCSSC=O; activation energy 3.92 ± 0.02 eV, ΔE 0.22 ± 0.02 eV

---

OCP1CCOCC1
1. C1CPCCO1.C=O; activation energy 2.38 ± 0.02 eV, ΔE 0.83 ± 0.02 eV
2. C=P1(O)CCOCC1; activation energy 2.87 ± 0.09 eV, ΔE -0.27 ± 0.02 eV
3. C=CP(CO)CCO; activation energy 3.13 ± 0.02 eV, ΔE 0.50 ± 0.02 eV